Calculated barriers (gas phase, no zero-point energy; closed-shell steps only)

Reactant: CC(=O)CCC(=O)N(C)C
Product: CC1=CCC(O)(N(C)C)O1
Barrier: 38.7 ± 0.7 kcal/mol

Reactant: CC(=O)CCC(=O)N(C)C
Product: C=C1CCC(O)(N(C)C)O1
Barrier: 47.1 ± 0.7 kcal/mol

Reactant: CC(=O)CCC(=O)N(C)C
Product: C=C(O)CCC(=O)N(C)C
Barrier: 69.8 ± 0.7 kcal/mol

Reactant: CC(=O)CCC(=O)N(C)C
Product: CC(=O)C/C=C(\[O-])[NH+](C)C
Barrier: 71.7 ± 0.7 kcal/mol

Reactant: CC(=O)CCC(=O)N(C)C
Product: C.CN(C)C(=O)CC=C=O
Barrier: 91.5 ± 0.7 kcal/mol

Reactant: CC(=O)CCC(=O)N(C)C
Product: C=C=O.CCC(=O)N(C)C
Barrier: 92.8 ± 0.7 kcal/mol

Reactant: CC(=O)CCC(=O)N(C)C
Product: C/N=C1/CCC(C)(OC)O1
Barrier: 104.2 ± 0.7 kcal/mol

Reactant: CN(CC=O)C(=O)CC#N
Product: CN1CC(O)N=C=CC1=O
Barrier: 48.6 ± 0.7 kcal/mol

Reactant: CN(CC=O)C(=O)CC#N
Product: CN1CC(O)O/C1=C\C#N
Barrier: 51.4 ± 0.7 kcal/mol

Reactant: CN(CC=O)C(=O)CC#N
Product: CN(CC=O)/C(O)=C\C#N
Barrier: 54.9 ± 0.7 kcal/mol

Reactant: CN(CC=O)C(=O)CC#N
Product: C=CO.C=NC(=O)CC#N
Barrier: 66.6 ± 0.7 kcal/mol

Reactant: CN(CC=O)C(=O)CC#N
Product: CN(/C=C/O)C(=O)CC#N
Barrier: 70.6 ± 0.7 kcal/mol

Reactant: CN(CC=O)C(=O)CC#N
Product: CN1C[C@@H](O)[C@H](C#N)C1=O
Barrier: 77.7 ± 0.7 kcal/mol

Reactant: CN(CC=O)C(=O)CC#N
Product: CN(CC=O)C(=O)C=C=N
Barrier: 86.4 ± 0.7 kcal/mol

Reactant: CN(CC=O)C(=O)CC#N
Product: N=C1CC(=O)N(CC=O)C1
Barrier: 92.0 ± 0.7 kcal/mol

Reactant: CC(=O)CCC(=O)N(C)CP(C)C
Product: C=C1CCC(O)(N(C)CP(C)C)O1
Barrier: 48.8 ± 0.9 kcal/mol

Reactant: CC(=O)CCC(=O)N(C)CP(C)C
Product: C/N=C/P(C)C.CC(=O)CCC=O
Barrier: 89.8 ± 0.9 kcal/mol

Reactant: C=C(C)CN(C)C(C)=O
Product: C=C(C)CO/C(C)=N/C
Barrier: 57.4 ± 0.6 kcal/mol

Reactant: C=C(C)CN(C)C(C)=O
Product: C=C(C)CO/C(C)=N\C
Barrier: 58.7 ± 0.6 kcal/mol

Reactant: C=C(C)CN(C)C(C)=O
Product: C=C1OC(C)(C)CN1C
Barrier: 61.8 ± 0.7 kcal/mol

Reactant: C=C(C)CN(C)C(C)=O
Product: C=C1CN(C)C(C)(O)C1
Barrier: 63.9 ± 0.6 kcal/mol

Reactant: C=C(C)CN(C)C(C)=O
Product: CC1=CN(C)C(C)(O)C1
Barrier: 68.8 ± 0.6 kcal/mol

Reactant: C=C(C)CN(C)C(C)=O
Product: C=C(C)C[NH+](C)C(=C)[O-]
Barrier: 72.7 ± 0.6 kcal/mol

Reactant: C=C(C)CN(C)C(C)=O
Product: C=C1COC(C)N(C)C1
Barrier: 73.5 ± 0.6 kcal/mol

Reactant: C=C(C)CN(C)C(C)=O
Product: C=C1OCC(C)CN1C
Barrier: 79.7 ± 0.7 kcal/mol

Reactant: C=C(C)CN(C)C(C)=O
Product: CC1CCC(=O)N(C)C1
Barrier: 104.9 ± 0.6 kcal/mol

Reactant: C=C(C)CN(C)C(=O)CCC(C)=O
Product: C=C(C)CN(C)C(=O)C/C=C(/C)O
Barrier: 73.5 ± 0.9 kcal/mol

Reactant: CN(CBr)C(=O)CC1CO1
Product: CN(CBr)C(=O)/C=C/CO
Barrier: 56.4 ± 0.7 kcal/mol

Reactant: CN(CBr)C(=O)CC1CO1
Product: CN(CBr)C(=O)CCC=O
Barrier: 62.2 ± 2.1 kcal/mol

Reactant: CN(CBr)C(=O)CC1CO1
Product: CC(=O)CC(=O)N(C)CBr
Barrier: 62.5 ± 2.2 kcal/mol

Reactant: CN(CBr)C(=O)CC1CO1
Product: CN(CBr)/C(O)=C/C1CO1
Barrier: 62.5 ± 0.7 kcal/mol

Reactant: CN(CBr)C(=O)CC1CO1
Product: C=NCBr.O=CCC1CO1
Barrier: 91.5 ± 0.7 kcal/mol